Loss of acetaldehyde, calculated (electronic energies, gas phase; products apart; closed-shell steps only; machine-learned potential)

(barrier, reaction energy; eV)
C[C@H]1ON(C(=O)F)[C@H]2C(=O)[C@@H]12 → CC=O.O=C=C/C=N\C(=O)F: 2.07 ± 0.04, -1.69 ± 0.03
CC(F)OC(=S)C(=O)O → CC=O.O=C(O)C(F)=S: 2.76 ± 0.03, 0.87 ± 0.03
CC(=O)C/C=C(/C)CF → C=C/C(C)=C/F.CC=O: 2.80 ± 0.03, 1.07 ± 0.03
CC(=O)O/C(C)=C\C1CC1 → CC(=O)C=C1CC1.CC=O: 2.89 ± 0.02, 1.47 ± 0.02
CC(=O)O/C=C(/C)CC(=O)O → C/C(C=O)=C/C(=O)O.CC=O: 2.97 ± 0.02, 1.28 ± 0.02
CC(=O)O/C=C\C=C\[SiH3] → CC=O.O=CC=C=C[SiH3]: 3.04 ± 0.03, 1.75 ± 0.03
CC(=O)C/C=C(\C)OC(F)(F)F → C=CC(=C)OC(F)(F)F.CC=O: 3.07 ± 0.04, 1.20 ± 0.04
CC(=O)N/C=C(\C)C#N → C=C(C#N)C=N.CC=O: 3.12 ± 0.03, 1.84 ± 0.03
C/N=C(\F)N(C)C(C)OC → C/N=C(\F)N(C)C.CC=O: 3.49 ± 0.03, 0.38 ± 0.03
CC(=O)N/C=C(\C)C(=O)O → C=C(C=N)C(=O)O.CC=O: 3.55 ± 0.03, 1.78 ± 0.03
C=C(C)[C@H](NC)[C@@H](C)O → C=C(C)CNC.CC=O: 3.65 ± 0.03, 0.67 ± 0.03
CC(O)C1=NCCNC1 → C1=NCCNC1.CC=O: 4.26 ± 0.03, 0.91 ± 0.03